Lowest calculated barriers found (gas phase, no zero-point energy; products apart; closed-shell steps only; machine-learned potential, ±0.03 eV)

reactant: CCC1(C)C(=O)OCN1O
product: CCC1(C)N=COC1=O.O
barrier: 2.52 eV
reaction energy: -1.41 eV

reactant: CCC1(C)C(=O)OCN1O
product: CC/C(C)=C(/O)OCN=O
barrier: 2.95 eV
reaction energy: +1.90 eV

reactant: CCC1(C)C(=O)OCN1O
product: CCC1(O)C(=O)OCN1C
barrier: 3.58 eV
reaction energy: -1.20 eV

reactant: CCC1(C)C(=O)OCN1O
product: CCC(C)C(=O)OCN=O
barrier: 4.49 eV
reaction energy: +0.73 eV